Calculated reactions, lowest barriers found (electronic energies, gas phase; reactants and products apart; closed-shell steps only; from a machine-learned potential, ±0.04 eV)

Reactions of C#N.CN(C)CO

| product | barrier (eV) | reaction energy (eV) | kind |
|---|---|---|---|
| CN(C)/C=N\CO | 3.20 | -0.36 |  |
| C/N=C\N(C)CO | 3.37 | -0.35 |  |
| [CH]NC(O)N(C)C | 3.76 | +1.29 | addition |

Reactions of CS(=O)COC(=S)C[Si](C)(C)C

| product | barrier (eV) | reaction energy (eV) | kind |
|---|---|---|---|
| [CH2-][S+]1COC(S)(C[Si](C)(C)C)O1 | 2.08 | +1.06 |  |
| C[S+](O)[CH-]OC(=S)C[Si](C)(C)C | 2.22 | +1.31 | [1,3] hydrogen shift |
| [CH2-][S+](O)COC(=S)C[Si](C)(C)C | 2.23 | +1.27 | [1,3] hydrogen shift |

Reactions of CCNC(O)/C(=C\CO)OC

| product | barrier (eV) | reaction energy (eV) | kind |
|---|---|---|---|
| CCN.CO/C(C=O)=C/CO | 1.72 | +0.51 |  |
| C=C=C(OC)C(O)NCC.O | 3.35 | +1.02 | loss of water |
| CCNC(O)=C=CCO.CO | 3.60 | +1.30 | loss of methanol |

Reactions of CC(=O)CCO.Nc1ccccc1

| product | barrier (eV) | reaction energy (eV) | kind |
|---|---|---|---|
| CC(O)(CCO)Nc1ccccc1 | 1.68 | -0.23 | addition |
| C=C(CCO)OC1C=CC(N)=CC1 | 2.82 | +1.44 | addition |
| NC1(CC(=O)CCO)C=CCC=C1 | 3.03 | +0.71 | addition |
| CC(=O)CCOC1CC=CC=C1N | 3.04 | +0.78 | addition |

Reactions of C=[N+](C)[O-].Nc1ccc(CO)cc1

| product | barrier (eV) | reaction energy (eV) | kind |
|---|---|---|---|
| CN1C[C@H]2C(CO)=CC=C(N)[C@H]2O1 | 0.90 | -0.10 | cycloaddition |
| C=NO.CNc1ccc(CO)cc1 | 2.83 | -0.16 |  |
| C=NO.COCc1ccc(N)cc1 | 2.98 | -0.06 |  |

Reactions of C=C(C)C(C)(CC)CC(C)=S

| product | barrier (eV) | reaction energy (eV) | kind |
|---|---|---|---|
| C=C1C[C@](C)(S)C[C@]1(C)CC | 1.37 | -0.63 |  |